Computed reactions, easiest found (electronic energies, gas phase; products apart, ions in contact)

From C#CCC(C)OC=C

| product | reaction energy (kcal/mol) | barrier (kcal/mol) | kind |
|---|---|---|---|
| C#C/C=C/C.CC=O | +5.4 ± 0.3 | 47.2 ± 0.3 | loss of acetaldehyde |
| C#C/C=C\C.CC=O | +4.9 ± 0.3 | 48.1 ± 0.3 | loss of acetaldehyde |
| C#CCC=C.CC=O | +10.0 ± 0.3 | 49.4 ± 0.3 | loss of acetaldehyde |
| C[C@@H]1C=C=C[C@@H](C)O1 | +7.9 ± 0.3 | 57.1 ± 0.3 |  |
| C=C=C.C=COC=C | +26.8 ± 0.3 | 63.3 ± 0.3 |  |
| C=C1CC(C)OC1=C | -35.6 ± 0.3 | 78.4 ± 0.3 |  |

---

From COCN/C(CF)=N/O

| product | reaction energy (kcal/mol) | barrier (kcal/mol) | kind |
|---|---|---|---|
| C=C(N=O)NCOC.F | +22.1 ± 0.6 | 54.4 ± 0.6 | loss of hydrogen fluoride |
| C=N/C(CF)=N/O.CO | +22.0 ± 0.6 | 56.3 ± 0.6 | loss of methanol |
| C=O.CN/C(CF)=N/O | +11.5 ± 0.6 | 78.5 ± 0.6 | loss of formaldehyde |
| COCNC(CF)N=O | +19.9 ± 0.6 | 81.0 ± 0.7 | [1,3] hydrogen shift |
| ONC1(CF)COCN1 | -2.9 ± 0.6 | 82.3 ± 0.6 |  |

---

From N[C@@](NO)(O[SiH3])[C@@H](O)Br

| product | reaction energy (kcal/mol) | barrier (kcal/mol) | kind |
|---|---|---|---|
| N/C(C=O)=[NH+]\O.O[SiH3].[Br-] | +3.7 ± 0.6 | 21.0 ± 0.6 |  |
| NC(=O)C(O)Br.ON[SiH3] | +15.3 ± 0.6 | 35.1 ± 0.6 |  |
| Br.NC(C=O)(NO)O[SiH3] | +17.6 ± 0.6 | 39.3 ± 0.7 | loss of hydrogen bromide |
| N[C@@]1(NO)O[SiH2]O[C@H]1Br.[H][H] | -8.9 ± 0.6 | 39.7 ± 0.6 | loss of hydrogen |
| N[C@@]1([C@@H](O)Br)NO[SiH2]O1.[H][H] | -7.2 ± 0.7 | 47.3 ± 0.7 | loss of hydrogen |
| N=C(NO)C(O)Br.O[SiH3] | +10.6 ± 0.6 | 50.7 ± 0.6 |  |

---

From FC1=NCC[Si]12CS2

| product | reaction energy (kcal/mol) | barrier (kcal/mol) | kind |
|---|---|---|---|
| C=[S+][Si-]1CCN=C1F | +44.7 ± 0.6 | 54.7 ± 2.1 | ring opening |
| FC1=NCC[SiH]1C=S | +22.3 ± 0.6 | 71.5 ± 0.6 |  |
| CS[Si]1=CCN=C1F | +24.9 ± 0.6 | 80.5 ± 0.6 |  |